Easiest reactions found, calculated (gas phase, electronic energies; machine-learned potential, ±0.6 kcal/mol)

Start: B/C(C#C)=C(\CC)CN

| product | barrier (kcal/mol) | reaction energy (kcal/mol) |
|---|---|---|
| BC(=C=C)/C(=C\N)CC | 52.6 | -7.4 |
| B[C@H](C#C)[C@@]1(CC)CN1 | 52.7 | 16.5 |
| BC(=C=C)/C(=C/C)CN | 75.8 | -2.5 |